Calculated barriers (gas phase, no zero-point energy; relative to separate molecules; closed-shell steps only)

reactant: C=CCNC(C)(F)CC
product: C=CC/N=C(\C)CC.F
barrier: 37.6 ± 0.6 kcal/mol

reactant: C=CCNC(C)(F)CC
product: C=CCN/C(C)=C/C.F
barrier: 39.4 ± 0.6 kcal/mol

reactant: C=CCNC(C)(F)CC
product: C=C(F)CC.C=CCN
barrier: 74.3 ± 0.6 kcal/mol

reactant: C=CCNC(C)(F)CC
product: CC1(F)CCCCCN1
barrier: 104.8 ± 0.6 kcal/mol

---

reactant: CC(=O)/N=C(\C)NS
product: CC(=O)N/C(C)=[NH+]\[S-]
barrier: 12.9 ± 0.6 kcal/mol

---

reactant: COC(=N)O[C@H](NO)[C@@H](F)S
product: COC(=N)OC(C=S)NO.F
barrier: 53.6 ± 0.8 kcal/mol

reactant: COC(=N)O[C@H](NO)[C@@H](F)S
product: COC(=N)O.O/N=C\C(F)S
barrier: 54.0 ± 0.8 kcal/mol

reactant: COC(=N)O[C@H](NO)[C@@H](F)S
product: COC(=N)O/C(=C\S)NO.F
barrier: 62.1 ± 0.8 kcal/mol

reactant: COC(=N)O[C@H](NO)[C@@H](F)S
product: CO[C@@]1(N)O[C@@H]([C@@H](F)S)N1O
barrier: 71.0 ± 0.8 kcal/mol

reactant: COC(=N)O[C@H](NO)[C@@H](F)S
product: COC#N.ON[C@@H](O)[C@@H](F)S
barrier: 76.8 ± 0.8 kcal/mol

---

reactant: C/C(S)=C(/N)C(N)O
product: C/C(S)=C(/N)C=O.N
barrier: 38.1 ± 0.6 kcal/mol

reactant: C/C(S)=C(/N)C(N)O
product: C/C(S)=C(/N)C=N.O
barrier: 50.7 ± 0.6 kcal/mol

reactant: C/C(S)=C(/N)C(N)O
product: C=C(S)/C(N)=C/N.O
barrier: 54.3 ± 0.6 kcal/mol

reactant: C/C(S)=C(/N)C(N)O
product: C[C@H](S)[C@@]1(N)N[C@H]1O
barrier: 63.3 ± 0.6 kcal/mol

reactant: C/C(S)=C(/N)C(N)O
product: CC(O)(S)/C(N)=C\N
barrier: 66.2 ± 0.6 kcal/mol

---

reactant: N/N=C1/CCC1O
product: N=NC1=CCC1.O
barrier: 51.5 ± 0.5 kcal/mol

reactant: N/N=C1/CCC1O
product: N/N=C1\C=CC1.O
barrier: 74.2 ± 0.5 kcal/mol

reactant: N/N=C1/CCC1O
product: CC/C(C=O)=N/N
barrier: 76.9 ± 0.5 kcal/mol

reactant: N/N=C1/CCC1O
product: N/N=C/CCC=O
barrier: 79.5 ± 0.5 kcal/mol

reactant: N/N=C1/CCC1O
product: NNC1=CCC1O
barrier: 82.2 ± 0.5 kcal/mol

---

reactant: CN[C@H](C)[C@@H]1C[C@@H]1C
product: CNC(C)C=C(C)C
barrier: 72.8 ± 2.1 kcal/mol

reactant: CN[C@H](C)[C@@H]1C[C@@H]1C
product: C=C[C@@H]1C[C@@H]1C.CN
barrier: 73.1 ± 0.6 kcal/mol

reactant: CN[C@H](C)[C@@H]1C[C@@H]1C
product: C=C(CC)C(C)NC
barrier: 78.6 ± 2.1 kcal/mol

---

reactant: N[C@H]1C=C(F)O[C@@]12CCO2
product: N[C@H]1[C@@H](C(=O)F)[C@@]12CCO2
barrier: 34.2 ± 0.7 kcal/mol

reactant: N[C@H]1C=C(F)O[C@@]12CCO2
product: N[C@H]1[C@H](C(=O)F)[C@@]12CCO2
barrier: 38.1 ± 0.7 kcal/mol

reactant: N[C@H]1C=C(F)O[C@@]12CCO2
product: N/C(=C/C(=O)F)C1CCO1
barrier: 51.6 ± 0.7 kcal/mol

reactant: N[C@H]1C=C(F)O[C@@]12CCO2
product: C=C1OC(F)=CC1N.C=O
barrier: 58.9 ± 0.7 kcal/mol

reactant: N[C@H]1C=C(F)O[C@@]12CCO2
product: C=C.NC1C=C(F)OC1=O
barrier: 61.0 ± 0.7 kcal/mol

reactant: N[C@H]1C=C(F)O[C@@]12CCO2
product: NC(CC(=O)F)C1=CCO1
barrier: 63.3 ± 0.7 kcal/mol

reactant: N[C@H]1C=C(F)O[C@@]12CCO2
product: C=C(F)OC1(C=N)CCO1
barrier: 71.2 ± 0.7 kcal/mol

---

reactant: C=NC1NN1.C[SiH2]C(N)=S
product: C=NC1NN1.C[SiH2]C(=N)S
barrier: 18.5 ± 0.7 kcal/mol

reactant: C=NC1NN1.C[SiH2]C(N)=S
product: C[SiH2]C(=N)SN(C)C1NN1
barrier: 49.9 ± 0.7 kcal/mol